Addition, calculated barrier and reaction energy (electronic energies, gas phase; relative to separate molecules; closed-shell steps only; from a machine-learned potential)

(barrier, reaction energy; kJ/mol)
- CC1OC1=C=S.CNCC(=N)F → CC1O/C1=C(\[S-])[NH+](C)CC(=N)F: 15 ± 4, -55 ± 4
- C=C=C=C(C)S.C=NPCCN → C=C=C(CNPCCN)C(C)=S: 50 ± 4, -151 ± 4
- C#CNC(=C)N.CSCC=S → C#C/N=C(\N)CSCCSC: 54 ± 3, -158 ± 3
- Oc1cnsc1.S=C1C=NPC1 → O=C1C=NS[C@H]1[C@H]1NPCC1=S: 56 ± 4, -58 ± 4
- CC1=C2NC12C=O.N=C(N)CS → C[C@]1(C(N)(N)CS)C2=N[C@]21C=O: 79 ± 4, -51 ± 4
- C=C(O)C(O)Br.OC#CNO → C[C@](O)(C(O)=C=NO)[C@@H](O)Br: 93 ± 3, -204 ± 3
- CC(Br)C1=CS1.CC1=NCC1O → CC1=NC[C@H]1O[C@@H]1S[C@H]1[C@H](C)Br: 119 ± 4, -212 ± 4
- Oc1cnsc1.S=C1C=NPC1 → SC1(Oc2cnsc2)C=NPC1: 134 ± 4, -32 ± 4
- C=C(N)COP.NCCNC=O → CC(N)(COP)O/C=N\CCN: 152 ± 4, -4 ± 4
- BrC1=CC1Br.N=CCN=N → N=NC[C@H](N)[C@@]1(Br)C=C1Br: 157 ± 3, -105 ± 3
- NC1=NCSC1.NCC1=CSC1 → NCC1(N2CSC=C2N)CSC1: 189 ± 4, -11 ± 4
- C=C/N=C/N=O.N=C1OCO1 → C/C=N/C(N=O)N=C1OCO1: 222 ± 9, -86 ± 9
- C/C(F)=C\CO.NC1OC=C1F → C[C@](F)(CCO)N[C@@H]1OC=C1F: 229 ± 4, -103 ± 4
- C=C(C)/C=C/Cl.C[Si@H]1N[C@@H]1F → C=C(C)[C@H](CCl)N1[C@H](F)[Si@H]1C: 270 ± 3, -77 ± 3
- C#CCNC=S.NCC#CS → C=C(CNC=S)NCC#CS: 308 ± 3, -159 ± 3